Computed reactions, easiest found (gas phase, electronic energies; reactants and products apart; closed-shell steps only; machine-learned potential)

# CC#CC1=NOS1

| product | barrier (kcal/mol) | reaction energy (kcal/mol) |
|---|---|---|
| CC#CC(=S)N=O | 31.9 ± 2.1 | 3.4 ± 0.5 |
| C=C=C=C1NOS1 | 71.1 ± 0.5 | 30.4 ± 0.5 |

# O=C1OCN1CF

| product | barrier (kcal/mol) | reaction energy (kcal/mol) |
|---|---|---|
| C=NCF.O=C=O | 38.7 ± 0.5 | -10.6 ± 0.5 |
| C=O.O=C=NCF | 46.5 ± 0.5 | 16.6 ± 0.5 |
| O=C=NCOCF | 100.2 ± 0.5 | -0.8 ± 0.5 |

# CN(O)C1=CSPCC1F

| product | barrier (kcal/mol) | reaction energy (kcal/mol) |
|---|---|---|
| C=P.CN(O)/C(C=S)=C\F | 60.4 ± 0.7 | 59.0 ± 0.7 |
| CN(O)[C@@H](C=S)[C@H](F)C=P | 78.0 ± 0.7 | 36.4 ± 0.7 |

# C=C[C@@]12C[C@@H]1N[C@@H]2N=S

| product | barrier (kcal/mol) | reaction energy (kcal/mol) |
|---|---|---|
| C1=N/SC/C=C2\CC2N/1 | 18.9 ± 2.1 | -8.1 ± 2.1 |
| C=C[C@@]12C[C@@H]1NC=[N+]2[S-] | 37.5 ± 2.1 | -34.3 ± 2.1 |

# C/C=C1/CONSC1=N

| product | barrier (kcal/mol) | reaction energy (kcal/mol) |
|---|---|---|
| C=CC1=C(N)SNOC1 | 31.2 ± 0.7 | 0.1 ± 0.6 |
| C/C=C1/COS(=N)C1=N | 40.7 ± 2.1 | -11.0 ± 0.6 |
| C/C=C(\C#N)CONS | 53.7 ± 0.6 | -0.6 ± 0.6 |
| C=CC(=C=N)CONS | 63.5 ± 0.6 | 26.1 ± 0.6 |
| C=CC(=C)C(=N)SNO | 85.5 ± 2.1 | 5.0 ± 0.6 |

# C[SiH2]C(C)C(=N)N

| product | barrier (kcal/mol) | reaction energy (kcal/mol) |
|---|---|---|
| C/C=C(/N)N[SiH2]C | 26.1 ± 0.5 | -4.1 ± 0.5 |
| C[SiH2]C(C)=C(N)N | 58.2 ± 0.5 | 6.3 ± 0.5 |
| C[SiH2]C(C)C#N.N | 65.9 ± 0.5 | 8.8 ± 0.5 |
| C[SiH2]C(C)=C=N.N | 73.5 ± 0.5 | 30.0 ± 0.5 |

# C=C1C[Si]1(C)N.N=NCCCO

| product | barrier (kcal/mol) | reaction energy (kcal/mol) |
|---|---|---|
| C[C@@]1(N/N=C\CCO)C[Si@]1(C)N | 29.8 ± 0.9 | -30.8 ± 0.8 |
| C[Si]1(N)C=C1CNNCCCO | 31.9 ± 0.8 | -17.3 ± 1.0 |

# C=C/C(=C/C)NO

| product | barrier (kcal/mol) | reaction energy (kcal/mol) |
|---|---|---|
| CC1CC=C1NO | 43.4 ± 0.5 | 6.5 ± 0.5 |
| C=CC(=N)C=C.O | 44.7 ± 2.1 | -25.2 ± 0.5 |
| C=CC(=N)C(C)O | 45.8 ± 0.5 | -41.7 ± 0.5 |
| C=C/C(CC)=[NH+]\[O-] | 66.5 ± 2.1 | -6.1 ± 0.5 |

# OCC(S)CCF

| product | barrier (kcal/mol) | reaction energy (kcal/mol) |
|---|---|---|
| C=CC(S)CO.F | 63.7 ± 0.5 | 13.7 ± 0.5 |
| C=C(S)CCF.O | 73.5 ± 0.5 | 12.4 ± 0.5 |
| OC(CS)CCF | 75.2 ± 0.5 | -2.5 ± 0.5 |
| OC/C=C/CF.S | 76.6 ± 0.5 | 23.9 ± 0.5 |
| C=O.FCCCS | 94.8 ± 0.5 | 21.3 ± 0.5 |
| C=C(S)CO.CF | 94.8 ± 0.5 | 26.2 ± 0.5 |

# C=C=C(/N=C/P)OC

| product | barrier (kcal/mol) | reaction energy (kcal/mol) |
|---|---|---|
| C=C1C(OC)=NC1P | 23.2 ± 0.6 | -19.1 ± 0.6 |
| C#C/C(=N\CP)OC | 33.2 ± 0.6 | -6.8 ± 0.6 |
| C=C/C(=N\C=P)OC | 47.2 ± 0.6 | -28.2 ± 0.6 |
| C=C=C=NCP.C=O | 60.0 ± 0.6 | 21.6 ± 0.6 |

# C#C[C@@]12C[C@]1(O)C[SiH2]2

| product | barrier (kcal/mol) | reaction energy (kcal/mol) |
|---|---|---|
| C=C=C1CC(=O)C[SiH2]1 | 17.1 ± 0.6 | -37.8 ± 0.6 |
| C=C=C1CC(O)=C[SiH2]1 | 42.9 ± 0.6 | -33.3 ± 0.6 |

# C/C=C(\C=C\F)CC

| product | barrier (kcal/mol) | reaction energy (kcal/mol) |
|---|---|---|
| C=C/C(=C\CF)CC | 38.6 ± 0.6 | 2.4 ± 0.6 |
| CCC1=CC(F)CC1 | 71.8 ± 0.6 | -18.7 ± 0.6 |
| CCC1(/C=C/F)CC1 | 76.2 ± 2.1 | 9.4 ± 0.6 |